Isomers by computed energy, kJ/mol (electronic energies, gas phase; best shapes found; ±2 kJ/mol)

O=CC/C(C=O)=N/O < O=CC/C(=C\O)N=O < O=C[C@]1(N=O)C[C@@H]1O
0, 45, 106